Computed reactions and barriers (electronic energies, gas phase; relative to separate molecules; products apart, ions in contact; closed-shell steps only; from a machine-learned potential)

Br/C=C\C1[CH:1]=[CH:2]1.CCC(=[S:3])[CH2:4]C → CC/C([S:3][C@H:2]1[C@H](/C=C\Br)[CH2:1]1)=[CH:4]/C (addition): broken C4–H5; formed C1–H5, C2–S3; barrier 14 ± 1 kcal/mol; energy change -47 ± 1 kcal/mol

Br/C=C\[CH:1]1C=[CH:2]1.CC[C:3](CC)=[S:4] → CC[CH:3](CC)[S:4][CH:2]1C=[C:1]1/C=C\Br (addition): broken C1–H5; formed C2–S4, H5–C3; barrier 20 ± 1 kcal/mol; energy change -22 ± 1 kcal/mol


C[N:3]=[N+]=[N-:4].O=[N+]([O-])/[CH:2]=[CH:1]\CO → C[N:3]1N=[N:4][C@H:2]([N+](=O)[O-])[C@@H:1]1CO ([3+2] cycloaddition): formed C1–N3, C2–N4; barrier 16 ± 1 kcal/mol; energy change -27 ± 1 kcal/mol


N[C@@H:1]1[CH2:2][C@@H:3](CSCCCS)[O:4]1 → N[CH:1]=[CH2:2].SCCCSC[CH:3]=[O:4] (retro-[2+2] cycloaddition): broken C1–O4, C2–C3; barrier 44 ± 1 kcal/mol; energy change 10 ± 1 kcal/mol

SCCCSC[C@@H]1C[C@@H:2]([NH2:1])[O:3]1 → SCCCSCC(C[CH:2]=[NH:1])[OH:3] (rearrangement): broken N1–H4, C2–O3; formed O3–H4; barrier 59 ± 1 kcal/mol; energy change -6 ± 1 kcal/mol

N[C@@H]1C[C@@H](CSC[CH2:1][CH2:2][SH:3])O1 → N[C@@H]1C[C@@H](CSC[CH:1]=[CH2:2])O1.[SH2:3] (loss of hydrogen sulfide): broken C1–H4, C2–S3; formed S3–H4; barrier 81 ± 1 kcal/mol; energy change 21 ± 1 kcal/mol

SCCCSC[C@H]1O[C@H:2]([NH2:1])[CH2:3]1 → SCCCSCC(O[CH:2]=[NH:1])[CH3:3] (rearrangement): broken N1–H4, C2–C3; formed C3–H4; barrier 91 ± 1 kcal/mol; energy change -10 ± 1 kcal/mol


CS/[CH:1]=C\[N+]([O-])=[O:2].[SiH4:3] → CS[CH2:1]/C=[N+](/[O-])[O:2][SiH3:3] (addition): broken Si3–H4; formed C1–H4, O2–Si3; barrier 37 ± 1 kcal/mol; energy change -38 ± 1 kcal/mol

CS/C=C\[N+](=[O:1])[O-:2].[SiH4:3] → CS/C=C\N([OH:1])[O:2][SiH3:3] (addition): broken Si3–H4; formed O1–H4, O2–Si3; barrier 39 ± 1 kcal/mol; energy change -28 ± 1 kcal/mol

CS/[CH:1]=C\[N+]([O-])=[O:2].[SiH4:3] → CS[CH:1](/C=[N+](/[O-])[OH:2])[SiH3:3] (addition): broken Si3–H4; formed C1–Si3, O2–H4; barrier 48 ± 1 kcal/mol; energy change -16 ± 1 kcal/mol


C=[C:1]=C[N:2](C)[O:3]C=[O:4] → C=[C:1](/C=[N:2]/C)[O:4]C=[O:3] ([3,3] sigmatropic shift): broken N2–O3; formed C1–O4; barrier 26 ± 1 kcal/mol; energy change -51 ± 1 kcal/mol

C=[C:1]=C[N:2](C)[O:3]C=[O:4] → C=[C:1](/C=[N:2]\C)[O:4]C=[O:3] ([3,3] sigmatropic shift): broken N2–O3; formed C1–O4; barrier 27 ± 1 kcal/mol; energy change -47 ± 1 kcal/mol

C=[C:1]=C[N:2](C)[O:3][CH:4]=O → C=[CH:1]/C=[N:2]\C.O=[C:4]=[O:3] (loss of carbon dioxide): broken N2–O3, C4–H5; formed C1–H5; barrier 33 ± 1 kcal/mol; energy change -70 ± 1 kcal/mol

C=C=C[N:1]([CH3:2])[O:3]C=[O:4] → C(=[O:3])[OH:4].C=C=C[N:1]=[CH2:2] (loss of formic acid): broken N1–O3, C2–H5; formed O4–H5; barrier 37 ± 1 kcal/mol; energy change -23 ± 1 kcal/mol

C=C=[CH:1][N:2](C)[O:3]C=[O:4] → C(=[O:3])[OH:4].C=C=[C:1]=[N:2]C (loss of formic acid): broken C1–H5, N2–O3; formed O4–H5; barrier 45 ± 2 kcal/mol; energy change -17 ± 1 kcal/mol


C/C([SH:1])=[C:2](/O)S.O[CH:3]=[C:4]1CNC1 → CC(=[S:1])[C@:2](O)(S)[C@H:3](O)[CH:4]1CNC1 (addition): broken S1–H5; formed C2–C3, H5–C4; barrier 10 ± 1 kcal/mol; energy change -29 ± 1 kcal/mol


CC1=C[S:1][CH2:2][S:3][C:4]1(C)C=O → C/C(C=[S:1])=[C:4](\C)C=O.[CH2:2]=[S:3] (retro-[4+2] cycloaddition): broken S1–C2, S3–C4; barrier 44 ± 1 kcal/mol; energy change 41 ± 1 kcal/mol

CC1=C[S:1][CH2:2][S:3][C:4]1(C)C=O → C/C(C=[S:1])=[C:4](/C)C=O.[CH2:2]=[S:3] (retro-[4+2] cycloaddition): broken S1–C2, S3–C4; barrier 44 ± 1 kcal/mol; energy change 42 ± 1 kcal/mol

CC1=[CH:1]SC[S:2][C:3]1(C)[CH:4]=[O:5] → CC1=[C:3](C)[C@H:4]2[S:2]CS[C@@H:1]1[O:5]2 (rearrangement): broken S2–C3; formed C1–O5, S2–C4; barrier 57 ± 1 kcal/mol; energy change -2 ± 1 kcal/mol

CC1([CH:3]=[O:4])SCS[CH:2]=C1[CH3:1] → C[C@@]12SCS[C@@H:2](C1=[CH2:1])[C@H:3]2[OH:4] (rearrangement): broken C1–H5; formed C2–C3, O4–H5; barrier 64 ± 1 kcal/mol; energy change 19 ± 1 kcal/mol

C[C:3]1(C=[O:4])SCSC=[C:2]1[CH3:1] → C/[C:3](=C\[OH:4])SCSC=[C:2]=[CH2:1] (rearrangement): broken C1–H5, C2–C3; formed O4–H5; barrier 73 ± 1 kcal/mol; energy change 42 ± 1 kcal/mol

CC1([CH:3]=[O:4])SCS[CH:2]=C1[CH3:1] → C[C@@]12SCS[C@@H:2](C1=[CH2:1])[O:4][CH2:3]2 (rearrangement): broken C1–H5; formed C2–O4, C3–H5; barrier 76 ± 2 kcal/mol; energy change 6 ± 1 kcal/mol


CS/C(C#[C:1]C)=N/[CH3:2] → CSC(=C=[CH:1]C)N=[CH2:2] ([1,5] hydrogen shift): broken C2–H3; formed C1–H3; barrier 45 ± 1 kcal/mol; energy change 10 ± 1 kcal/mol

C/N=[C:2](\C#[C:1]C)[S:3][CH3:4] → CN=[C:2]=C=[CH:1]C.[S:3]=[CH2:4] (fragmentation): broken C2–S3, C4–H5; formed C1–H5; barrier 53 ± 1 kcal/mol; energy change 42 ± 1 kcal/mol

CS/C(C#[C:1]C)=[N:2]/[CH3:3] → CSC1=C=[C:1](C)[CH2:3][NH:2]1 (rearrangement): broken C3–H4; formed C1–C3, N2–H4; barrier 94 ± 1 kcal/mol; energy change 15 ± 1 kcal/mol


CO[C@@H:1]([Br:2])[C@@:3](C)(N)[PH2:4] → CO[C@@H:1]([C@:3](C)(N)[Br:2])[PH2:4] (rearrangement): broken C1–Br2, C3–P4; formed C1–P4, Br2–C3; barrier 33 ± 1 kcal/mol; energy change 0 ± 1 kcal/mol

CO[C@@H](Br)[C@@:1](C)([NH2:2])[PH2:3] → COC(Br)[C:1](C)=[NH:2].[PH3:3] (fragmentation): broken C1–P3, N2–H4; formed P3–H4; barrier 58 ± 2 kcal/mol; energy change 18 ± 1 kcal/mol

CO[C@H:1]([C@](C)(P)[NH2:3])[Br:2] → CO[C:1]C(C)(P)[NH3+:3].[Br-:2] (loss of bromide): broken C1–Br2, C1–H4; formed N3–H4; barrier 63 ± 1 kcal/mol; energy change 52 ± 1 kcal/mol

CO[C@@H:1](Br)[C@](C)(P)[NH2:2] → CO[C-:1](Br)C(C)(P)[NH3+:2] ([1,3] hydrogen shift): broken C1–H3; formed N2–H3; barrier 68 ± 1 kcal/mol; energy change 62 ± 1 kcal/mol

C[O:1][C@@H:2](Br)[C@@:3](C)(N)[PH2:4] → C/[C:3](N)=[CH:2]/Br.C[O:1][PH2:4] (fragmentation): broken O1–C2, C3–P4; formed O1–P4; barrier 69 ± 1 kcal/mol; energy change 8 ± 1 kcal/mol


CC(C)(F)N1[NH:1][NH:2]1 → CC(C)(F)[N+](=[NH:1])[NH-:2] (ring opening): broken N1–N2; barrier 36 ± 1 kcal/mol; energy change -23 ± 1 kcal/mol

CC(C)(F)[N:1]1N[NH:2]1 → CC(C)(F)/[N:1]=[NH+]/[NH-:2] (ring opening): broken N1–N2; barrier 39 ± 1 kcal/mol; energy change -23 ± 1 kcal/mol

CC(C)(F)[N:1]1N[NH:2]1 → CC(C)(F)[NH+:1]1N[N-:2]1 ([1,2] hydrogen shift): broken N2–H3; formed N1–H3; barrier 57 ± 1 kcal/mol; energy change 37 ± 1 kcal/mol

C[C:1](N1NN1)([CH3:2])[F:3] → C[C:1](N1NN1)=[CH2:2].[FH:3] (loss of hydrogen fluoride): broken C1–F3, C2–H4; formed F3–H4; barrier 67 ± 1 kcal/mol; energy change 21 ± 1 kcal/mol


CCC(CC)O[CH:2]([O:1]CC)[OH:3] → CCC(CC)O[CH:2]=[O:3].CC[OH:1] (loss of ethanol): broken O1–C2, O3–H4; formed O1–H4; barrier 42 ± 1 kcal/mol; energy change 0 ± 1 kcal/mol

CCO[CH:1]([OH:2])[O:3]C(CC)CC → CCC(CC)[OH:3].CCO[CH:1]=[O:2] (fragmentation): broken C1–O3, O2–H4; formed O3–H4; barrier 45 ± 1 kcal/mol; energy change 0 ± 1 kcal/mol

CCO[CH:1](O)[O:2][CH:3](CC)CC → CCO[C:1](O)=[O:2].CC[CH2:3]CC (fragmentation): broken C1–H4, O2–C3; formed C3–H4; barrier 90 ± 1 kcal/mol; energy change -17 ± 1 kcal/mol


CS[C@@H]1[C@H](O)[C@@H:1]([CH2:2][OH:3])[C@@H]1Br → CS[C@@H]1[C@H](O)[C:1](=[CH2:2])[C@@H]1Br.[OH2:3] (loss of water): broken C1–H4, C2–O3; formed O3–H4; barrier 70 ± 1 kcal/mol; energy change 15 ± 1 kcal/mol

CS[C@H]1[C@@H](Br)[C@H:3](CO)[C@H:1]1[OH:2] → CS[C@H]1[C@@H](Br)[C:3](CO)=[CH:1]1.[OH2:2] (loss of water): broken C1–O2, C3–H4; formed O2–H4; barrier 78 ± 1 kcal/mol; energy change 20 ± 1 kcal/mol

CS[C@H]1[C@@H](Br)[C@H:3](CO)[C@H:1]1[OH:2] → CS[C@@H]([C@@H](Br)[CH2:3]CO)[CH:1]=[O:2] (rearrangement): broken C1–C3, O2–H4; formed C3–H4; barrier 82 ± 1 kcal/mol; energy change -6 ± 1 kcal/mol

CS[C@H]1[C@@H](Br)[C@H:2]([CH2:3][OH:4])[C@H:1]1O → CS[C@H]1[C@@H](Br)[C@H:2]([OH:4])[CH2:3][C@H:1]1O (rearrangement): broken C1–C2, C3–O4; formed C1–C3, C2–O4; barrier 95 ± 2 kcal/mol; energy change -16 ± 1 kcal/mol